Loss of carbon dioxide: 6 computed examples (gas phase, electronic energies; products apart, ions in contact; closed-shell steps only; machine-learned potential)

barrier, reaction energy in kcal/mol
O=C1OC(Cl)C2=CN2O1 → Cl[C@H]1O[C@]12C=N2.O=C=O: 5.0 ± 0.6, -44.1 ± 0.6
O=C1ONC(=O)C(O)O1 → O=C=O.O=[NH+]/C(O)=C/[O-]: 27.8 ± 0.6, 3.7 ± 0.6
O=C1ONC(=O)C(O)O1 → O=C=O.O=CC(=O)NO: 33.5 ± 0.6, -10.0 ± 0.6
O=C(O)OC1CC1 → CCC=O.O=C=O: 42.0 ± 0.3, -21.2 ± 0.3
O=C(O)OC1CC1 → O=C=O.OC1CC1: 43.2 ± 0.3, -0.9 ± 0.3
CC1(F)C(=O)O[N+]1=O → C=C[N+](=O)F.O=C=O: 94.8 ± 0.6, -17.6 ± 0.6